Reactions found by calculation (gas phase, no zero-point energy; reactants and products apart; closed-shell steps only)

reactant: CC(=O)[NH:1][CH2:2][S:3](C)=[O:4]
product: CC(=O)[N:1]=[CH2:2].C[S:3][OH:4]
bonds: broken N1-H5, C2-S3; formed O4-H5
reaction energy: 30.0 ± 0.6 kcal/mol
barrier: 29.1 ± 0.6 kcal/mol

reactant: CC(=[O:1])[NH:2]CS(C)=O
product: C/C([OH:1])=[N:2]\CS(C)=O
bonds: broken N2-H3; formed O1-H3
reaction energy: 12.9 ± 0.6 kcal/mol
barrier: 49.6 ± 0.6 kcal/mol

reactant: CC(=O)N[CH2:1]S(C)=[O:2]
product: CC(=O)N[CH-:1][S+](C)[OH:2]
bonds: broken C1-H3; formed O2-H3
reaction energy: 28.0 ± 0.6 kcal/mol
barrier: 50.6 ± 0.6 kcal/mol

reactant: CC(=O)NCS([CH3:1])=[O:2]
product: CC(=O)NC[S+]([CH2-:1])[OH:2]
bonds: broken C1-H3; formed O2-H3
reaction energy: 29.0 ± 0.6 kcal/mol
barrier: 51.5 ± 0.6 kcal/mol

reactant: C[C:1](NCS([CH3:3])=[O:4])=[O:2]
product: C[C:1]1([OH:2])NC[S+]([CH2-:3])[O:4]1
bonds: broken C3-H5; formed C1-O4, O2-H5
reaction energy: 34.5 ± 0.6 kcal/mol
barrier: 53.5 ± 0.6 kcal/mol

reactant: CS([CH2:3]N[C:1](C)=[O:2])=[O:4]
product: C[S+]1[CH-:3]N[C:1](C)([OH:2])[O:4]1
bonds: broken C3-H5; formed C1-O4, O2-H5
reaction energy: 50.5 ± 0.6 kcal/mol
barrier: 56.5 ± 0.6 kcal/mol

* * *

reactant: C[C:1]#C[CH2:2][CH:3](S)[PH2:4]
product: C[CH:1]=C=[CH2:2].S[CH:3]=[PH:4]
bonds: broken C2-C3, P4-H5; formed C1-H5
reaction energy: 22.8 ± 0.5 kcal/mol
barrier: 49.9 ± 0.5 kcal/mol

reactant: CC#CC[CH:1]([PH2:2])[SH:3]
product: CC#CC[CH:1]=[PH:2].[SH2:3]
bonds: broken C1-S3, P2-H4; formed S3-H4
reaction energy: 20.6 ± 0.5 kcal/mol
barrier: 61.9 ± 0.5 kcal/mol

reactant: C[C:1]#[C:2]CC(P)[SH:3]
product: C/[CH:1]=[C:2]1\CC(P)[S:3]1
bonds: broken S3-H4; formed C1-H4, C2-S3
reaction energy: -14.2 ± 0.5 kcal/mol
barrier: 66.7 ± 0.5 kcal/mol

* * *

reactant: C[CH:4]([SiH3])C#[CH:3].OC1NS[CH:2]=[CH:1]1
product: C[C:4]([SiH3])=C=[CH:3][C@H:1]1[C@@H](O)NS[CH2:2]1
bonds: broken C4-H5; formed C1-C3, C2-H5
reaction energy: -29.4 ± 0.8 kcal/mol
barrier: 33.9 ± 0.8 kcal/mol

reactant: CC([SiH3])[C:4]#[CH:3].O[CH:1]1C=[CH:2]SN1
product: C[C@H]([SiH3])[C:4]([C@@H:2]1C=[C:1](O)NS1)=[CH2:3]
bonds: broken C1-H5; formed C2-C4, H5-C3
reaction energy: -38.2 ± 0.8 kcal/mol
barrier: 43.6 ± 0.8 kcal/mol

* * *

reactant: C[C:1]1(N)C=C=[CH:2][CH2:3][O:4]1
product: C/[C:1](N)=C/C#[CH:2].[CH2:3]=[O:4]
bonds: broken C1-O4, C2-C3
reaction energy: -1.3 ± 0.6 kcal/mol
barrier: 21.5 ± 0.6 kcal/mol

reactant: C[C:1]1(N)[CH:2]=C=C[CH2:3][O:4]1
product: C(C=[CH2:3])#[CH:2].C[C:1](N)=[O:4]
bonds: broken C1-C2, C3-O4
reaction energy: -18.9 ± 0.6 kcal/mol
barrier: 31.8 ± 0.6 kcal/mol

* * *

reactant: CSC[C:3](C)=[CH2:2].O=C=CN[NH2:1]
product: CSC[C:3](C)([NH:1]NC=C=O)[CH3:2]
bonds: broken N1-H4; formed N1-C3, H4-C2
reaction energy: -19.5 ± 0.8 kcal/mol
barrier: 57.9 ± 0.8 kcal/mol

* * *

reactant: O=C=C1C(=O)C[O:3][CH2:2][CH2:1]1
product: O=C=C(C(=O)C[OH:3])[CH:1]=[CH2:2]
bonds: broken C1-H4, C2-O3; formed O3-H4
reaction energy: 7.5 ± 0.4 kcal/mol
barrier: 77.6 ± 0.4 kcal/mol

reactant: O=C=[C:1]1CCO[CH2:2][C:3]1=O
product: O=C=[CH:1]CCO[CH:2]=[C:3]=O
bonds: broken C1-C3, C2-H4; formed C1-H4
reaction energy: 38.7 ± 0.4 kcal/mol
barrier: 80.5 ± 0.4 kcal/mol

reactant: O=C=C1C[CH2:1][O:2][CH2:3]C1=[O:4]
product: O=C=C(C[CH:1]=[O:2])C(=[CH2:3])[OH:4]
bonds: broken C1-H5, O2-C3; formed O4-H5
reaction energy: 11.3 ± 0.4 kcal/mol
barrier: 82.0 ± 0.4 kcal/mol

reactant: O=C=C1C[CH2:1][O:2][CH2:3]C1=O
product: O=C=C(C[CH3:1])C(=O)[CH:3]=[O:2]
bonds: broken C1-O2, C3-H4; formed C1-H4
reaction energy: -2.6 ± 0.4 kcal/mol
barrier: 88.9 ± 2.0 kcal/mol

reactant: O=C=[C:1]1[CH2:2]COC[C:3]1=O
product: O=C=[C:1]=[CH:2]COC[CH:3]=O
bonds: broken C1-C3, C2-H4; formed C3-H4
reaction energy: 45.9 ± 0.4 kcal/mol
barrier: 95.1 ± 0.4 kcal/mol

* * *

reactant: O=c1[nH]c(Cl)cc(=[O:1])[nH:2]1
product: O=c1[nH]c(Cl)cc([OH:1])[n:2]1
bonds: broken N2-H3; formed O1-H3
reaction energy: 10.9 ± 0.6 kcal/mol
barrier: 44.2 ± 0.6 kcal/mol

reactant: O=c1cc(Cl)[nH:1]c(=[O:2])[nH]1
product: O=c1cc(Cl)[n:1]c([OH:2])[nH]1
bonds: broken N1-H3; formed O2-H3
reaction energy: 8.2 ± 0.6 kcal/mol
barrier: 44.8 ± 0.6 kcal/mol

reactant: O=c1cc(Cl)[nH]c(=[O:1])[nH:2]1
product: O=c1cc(Cl)[nH]c([OH:1])[n:2]1
bonds: broken N2-H3; formed O1-H3
reaction energy: 17.7 ± 0.6 kcal/mol
barrier: 50.0 ± 0.6 kcal/mol

reactant: O=[c:1]1cc(Cl)[nH:2][c:3](=O)[nH:4]1
product: O=[C:1]=CC(Cl)=[NH:2].O=[C:3]=[NH:4]
bonds: broken C1-N4, N2-C3
reaction energy: 50.9 ± 0.7 kcal/mol
barrier: 61.3 ± 0.6 kcal/mol

reactant: O=c1c[c:1]([Cl:3])[nH:2]c(=O)[nH]1
product: O=C1C=[C:1]=[N:2]C(=O)N1.[ClH:3]
bonds: broken C1-Cl3, N2-H4; formed Cl3-H4
reaction energy: 71.7 ± 0.7 kcal/mol
barrier: 79.0 ± 0.6 kcal/mol

* * *

reactant: COC(=[O:3])[SH:4].N1SC1[C:2]#[N:1]
product: COC([O:3][C:2](C1NS1)=[NH:1])=[S:4]
bonds: broken S4-H5; formed N1-H5, C2-O3
reaction energy: 3.6 ± 0.7 kcal/mol
barrier: 22.5 ± 0.7 kcal/mol

reactant: COC(=O)[SH:3].N1SC1[C:2]#[N:1]
product: COC(=O)[S:3][C:2](C1NS1)=[NH:1]
bonds: broken S3-H4; formed N1-H4, C2-S3
reaction energy: -11.6 ± 0.7 kcal/mol
barrier: 47.2 ± 0.7 kcal/mol

* * *

reactant: CO/C(C(O)=[CH2:1])=[CH:2]\N
product: COC1=C(O)[CH2:1][CH:2]1N
bonds: formed C1-C2
reaction energy: 13.3 ± 0.6 kcal/mol
barrier: 39.3 ± 0.6 kcal/mol

reactant: N/C=[C:2](/C(O)=[CH2:1])[O:3][CH3:4]
product: NC=[C:2]=C(O)[CH3:1].[O:3]=[CH2:4]
bonds: broken C2-O3, C4-H5; formed C1-H5
reaction energy: 28.2 ± 0.6 kcal/mol
barrier: 63.8 ± 0.6 kcal/mol

reactant: CO/C(=C\[NH2:2])C(O)=[CH2:1]
product: CO/C(C=[NH:2])=C(\O)[CH3:1]
bonds: broken N2-H3; formed C1-H3
reaction energy: -4.0 ± 0.6 kcal/mol
barrier: 74.9 ± 0.6 kcal/mol

reactant: C=C(O)/[C:1](=C/[NH2:2])OC
product: C=C(O)[CH:1](C=[NH:2])OC
bonds: broken N2-H3; formed C1-H3
reaction energy: 3.6 ± 0.6 kcal/mol
barrier: 83.0 ± 0.6 kcal/mol

reactant: CO/C(=C\N)[C:2](=[CH2:1])[OH:3]
product: CO/C(=C\N)[C:2]#[CH:1].[OH2:3]
bonds: broken C1-H4, C2-O3; formed O3-H4
reaction energy: 31.0 ± 0.6 kcal/mol
barrier: 83.5 ± 0.6 kcal/mol

* * *

reactant: CS([CH2:1][C:2](=O)[NH:3]Cc1ccc(C#N)cc1)=[O:4]
product: C[S+]([CH2-:1])[OH:4].N#Cc1ccc(C[N:3]=[C:2]=O)cc1
bonds: broken C1-C2, N3-H5; formed O4-H5
reaction energy: 52.3 ± 1.1 kcal/mol
barrier: 58.9 ± 1.1 kcal/mol

* * *

reactant: C#CC[NH:1]C(=O)C[c:2]1ccc(F)c[cH:3]1
product: C#CC[N:1]1C(=O)C[C@H:2]2C=CC(F)=C[C@H:3]12
bonds: broken N1-H4; formed N1-C3, C2-H4
reaction energy: 25.1 ± 1.0 kcal/mol
barrier: 88.7 ± 1.0 kcal/mol

* * *

reactant: N=[C:1]([Cl:2])[CH:3]=O
product: O=[CH:3][Cl:2].[NH+]#[C-:1]
bonds: broken C1-Cl2, C1-C3; formed Cl2-C3
reaction energy: 21.2 ± 0.3 kcal/mol
barrier: 44.6 ± 0.4 kcal/mol

reactant: ClC(=[NH:1])[CH:2]=[O:3]
product: ClC1=[N:1][CH:2]1[OH:3]
bonds: broken N1-H4; formed N1-C2, O3-H4
reaction energy: 31.4 ± 0.4 kcal/mol
barrier: 53.9 ± 2.0 kcal/mol

reactant: O=[CH:3][C:2](Cl)=[NH:1]
product: Cl[C:2][NH2:1].[O+]#[C-:3]
bonds: broken C2-C3, C3-H4; formed N1-H4
reaction energy: 28.2 ± 0.3 kcal/mol
barrier: 59.9 ± 0.4 kcal/mol

reactant: N=[C:1](C=[O:3])[Cl:2]
product: N=[C:1]=C[O:3][Cl:2]
bonds: broken C1-Cl2; formed Cl2-O3
reaction energy: 67.5 ± 0.4 kcal/mol
barrier: 77.7 ± 2.0 kcal/mol

reactant: O=C[C:2](=[NH:1])[Cl:3]
product: O=C/[CH:2]=[N:1]\[Cl:3]
bonds: broken N1-H4, C2-Cl3; formed N1-Cl3, C2-H4
reaction energy: 28.3 ± 0.3 kcal/mol
barrier: 98.7 ± 0.4 kcal/mol